Computed activation energies (gas phase, no zero-point energy; closed-shell steps only)

Start: CC1(C)CCOCC1=O
  CC1(C)CCOC=C1O   activation energy 3.05 ± 0.02 eV  ([1,3] hydrogen shift)
  C=C(O)C(C)(C)CC=O   activation energy 3.09 ± 0.02 eV
  C=CC(C)(C)C(=O)CO   activation energy 3.39 ± 0.02 eV
  C=C(C)CCOCC=O   activation energy 3.48 ± 0.02 eV
  CCC(C)(C)C(=O)C=O   activation energy 3.96 ± 0.09 eV